Calculated reaction path (gas phase, no zero-point energy; ±0.03 eV)

C=C(Cl)OC(=O)C#COCC → CCOC(=C=C=O)CC(=O)Cl ([3,3] sigmatropic shift)

Start (Å)
C -1.765 0.829 3.184
C -2.223 1.223 2.004
Cl -3.415 0.345 1.116
O -1.859 2.411 1.433
C -0.988 2.403 0.364
O -0.762 3.431 -0.202
C -0.402 1.135 0.045
C 0.099 0.083 -0.271
O 0.625 -1.046 -0.588
C 1.443 -1.004 -1.797
C 2.037 -2.373 -1.975
H -2.130 -0.077 3.636
H -1.029 1.433 3.691
H 2.201 -0.237 -1.656
H 0.794 -0.722 -2.623
H 2.665 -2.631 -1.126
H 1.253 -3.120 -2.073
H 2.647 -2.388 -2.876

Saddle point (Å), 0.87 eV above the start
C -1.263 0.281 1.843
C -2.216 1.121 1.344
Cl -3.726 0.454 0.779
O -1.987 2.348 1.048
C -0.993 2.693 -0.219
O -1.094 3.815 -0.533
C -0.268 1.551 -0.565
C -0.184 0.411 -0.018
O 0.358 -0.764 -0.028
C 1.307 -0.963 -1.123
C 1.973 -2.292 -0.899
H -1.483 -0.762 2.006
H -0.415 0.724 2.348
H 2.007 -0.130 -1.099
H 0.740 -0.924 -2.052
H 2.507 -2.298 0.049
H 1.240 -3.096 -0.897
H 2.686 -2.475 -1.699

Product (Å), -1.49 eV from the start
C -0.980 0.487 1.582
C -2.184 1.383 1.475
Cl -3.488 0.648 0.511
O -2.311 2.456 1.959
C -0.648 2.510 -0.893
O -1.000 3.558 -1.258
C -0.149 1.334 -0.669
C -0.225 0.392 0.280
O 0.414 -0.773 0.215
C 1.230 -0.991 -0.953
C 1.775 -2.392 -0.861
H -1.293 -0.510 1.884
H -0.323 0.906 2.345
H 2.017 -0.238 -0.962
H 0.610 -0.842 -1.834
H 2.381 -2.516 0.034
H 0.965 -3.119 -0.840
H 2.398 -2.594 -1.731

Bond lengths, start to saddle to product (Å; atoms in order): O4–C5 1.38, 1.65, 3.30; C1–C8 4.00, 2.16, 1.51


CNCC1=COC(Br)=CC1 → C#CCNC.C=CC(=O)Br (retro-[4+2] cycloaddition)

Start (Å)
C 1.737 2.146 1.733
N 1.237 0.933 1.105
C 0.202 1.218 0.119
C -0.321 -0.048 -0.483
C -0.216 -0.253 -1.794
O -0.672 -1.367 -2.466
C -1.265 -2.307 -1.684
Br -1.840 -3.757 -2.726
C -1.429 -2.242 -0.366
C -0.959 -1.058 0.426
H 2.529 1.893 2.434
H 2.123 2.884 1.019
H 0.930 2.614 2.294
H 1.997 0.451 0.643
H -0.611 1.727 0.646
H 0.545 1.898 -0.675
H 0.231 0.446 -2.484
H -1.918 -3.067 0.128
H -0.250 -1.358 1.200
H -1.798 -0.596 0.957

Saddle point (Å), 2.74 eV above the start
C 0.824 2.469 1.980
N 0.903 1.257 1.177
C -0.054 1.278 0.083
C 0.131 0.075 -0.785
C 0.517 -0.226 -1.931
O 0.293 -2.439 -2.094
C -0.799 -2.686 -1.596
Br -2.156 -3.582 -2.670
C -1.206 -2.211 -0.343
C -0.247 -1.426 0.310
H 1.596 2.444 2.745
H 0.941 3.388 1.393
H -0.143 2.508 2.479
H 1.833 1.172 0.787
H -1.060 1.265 0.510
H 0.029 2.178 -0.538
H 0.835 -0.354 -2.938
H -2.246 -2.234 -0.058
H 0.778 -1.771 0.271
H -0.517 -0.949 1.242

Product (Å), 1.40 eV from the start
C 0.253 2.366 1.794
N 0.701 1.423 0.779
C -0.094 1.546 -0.437
C 0.433 0.697 -1.503
C 0.877 -0.003 -2.378
O 0.432 -3.033 -1.660
C -0.610 -2.836 -1.132
Br -2.285 -3.256 -2.078
C -0.865 -2.279 0.205
C 0.141 -1.735 0.893
H 0.886 2.282 2.674
H 0.256 3.409 1.456
H -0.766 2.114 2.086
H 1.671 1.602 0.551
H -1.115 1.234 -0.207
H -0.151 2.582 -0.799
H 1.251 -0.647 -3.135
H -1.880 -2.310 0.568
H 1.136 -1.699 0.477
H -0.017 -1.299 1.866

Changing bonds at start, saddle and product (Å; atoms numbered as listed): C4–C10 1.50, 1.90, 3.43; C5–O6 1.38, 2.23, 3.15